Partners for FC(F)c1ccccc1: lowest computed barriers found (electronic energies, gas phase; relative to separate molecules; ±0.9 kcal/mol)

| partner | products | barrier (kcal/mol) | reaction energy (kcal/mol) |
|---|---|---|---|
| methyl vinyl ether | CO[C@H]1C[C@@H]2C=C[C@H]1C=C2C(F)F | 40.5 | 2.0 |
| 2-methoxybutadiene | C=C(OC)[C@H]1C[C@@]2(C(F)F)C=C[C@@H]1C=C2 | 33.9 | 2.7 |
| hydrogen bromide | FC(F)[C@@H]1C=C[C@@H](Br)C=C1 | 42.1 | 12.2 |
| ozone | FC(F)C1=CC=C[C@H]2OOO[C@@H]12 | 12.3 | -22.5 |
| isoprene | C=C[C@]1(C)C[C@@H]2C=C[C@H]1C(C(F)F)=C2 | 37.4 | 5.2 |